[R]C1=CCC1 with hydrogen sulfide (addition): computed barriers against R (gas phase, electronic energies; relative to separate molecules; lowest routes found; ±0.6 kcal/mol)

R = trifluoromethyl: FC(F)(F)C1=CCC1.S → FC(F)(F)[C@H]1CC[C@@H]1S

barrier, reaction energy (kcal/mol)
- carbamoyl  43  -26
- silyl  44  -23
- H  45  -26
- cyclobutyl  46  -24
- trifluoromethyl  48  -28
- carboxy  48  -24
- dimethylphosphino  48  -24
- isopropenyl  49  -20
- phenyl  49  -21
- 4-fluorophenyl  49  -21
- acetoxy  50  -26
- ethynyl  50  -23
- cyano  51  -24
- fluoro  52  -25
- trifluoromethoxy  52  -26